Calculated reactions (gas phase, no zero-point energy; relative to separate molecules; ±0.5 kcal/mol)

{
  "reactant": "CS/C=C/C=O.F",
  "reactions_kcal_mol": [
    {
      "product": "CSC(F)/C=C\\O",
      "barrier": 19,
      "type": "addition"
    },
    {
      "product": "CS/C=C/C(O)F",
      "barrier": 35,
      "type": "addition"
    },
    {
      "product": "CSC(F)CC=O",
      "barrier": 44,
      "type": "addition"
    },
    {
      "product": "CS[C@@H]1[C@@H](O)[C@H]1F",
      "barrier": 54
    },
    {
      "product": "CSCC(F)C=O",
      "barrier": 60,
      "type": "addition"
    }
  ]
}

* * *

{
  "reactant": "C#C/C=C\\C=O.F",
  "reactions_kcal_mol": [
    {
      "product": "C=C(F)/C=C\\C=O",
      "barrier": 52,
      "type": "addition"
    },
    {
      "product": "O=C/C=C\\C=C\\F",
      "barrier": 55,
      "type": "addition"
    },
    {
      "product": "C#CCC(F)C=O",
      "barrier": 55,
      "type": "addition"
    },
    {
      "product": "C=C=CC(F)C=O",
      "barrier": 59,
      "type": "addition"
    }
  ]
}

* * *

{
  "reactant": "C=CC=O.F",
  "reactions_kcal_mol": [
    {
      "product": "O/C=C\\CF",
      "barrier": 25,
      "type": "addition"
    },
    {
      "product": "C=CC(O)F",
      "barrier": 35,
      "type": "addition"
    },
    {
      "product": "O=CCCF",
      "barrier": 49,
      "type": "addition"
    },
    {
      "product": "CC(F)C=O",
      "barrier": 52,
      "type": "addition"
    }
  ]
}

* * *

{
  "reactant": "CP(C)/C=C/C=O.F",
  "reactions_kcal_mol": [
    {
      "product": "CP(C)C(F)/C=C\\O",
      "barrier": 19,
      "type": "addition"
    },
    {
      "product": "CP(C)/C=C/C(O)F",
      "barrier": 34,
      "type": "addition"
    },
    {
      "product": "CP(C)C(F)CC=O",
      "barrier": 44,
      "type": "addition"
    },
    {
      "product": "CP(C)CC(F)C=O",
      "barrier": 54,
      "type": "addition"
    },
    {
      "product": "C=CP(C)C.O=CF",
      "barrier": 61
    }
  ]
}

* * *

{
  "reactant": "F.O=C/C=C\\c1ccc(C(F)(F)F)cc1",
  "reactions_kcal_mol": [
    {
      "product": "O/C=C\\C(F)c1ccc(C(F)(F)F)cc1",
      "barrier": 27,
      "type": "addition"
    },
    {
      "product": "OC(F)/C=C\\c1ccc(C(F)(F)F)cc1",
      "barrier": 30,
      "type": "addition"
    },
    {
      "product": "O=C/C=C\\[C@@H]1C=CC(C(F)(F)F)=C[C@H]1F",
      "barrier": 67,
      "type": "addition"
    }
  ]
}

* * *

{
  "reactant": "F.O=C/C=C\\OC(F)(F)F",
  "reactions_kcal_mol": [
    {
      "product": "O/C=C\\C(F)OC(F)(F)F",
      "barrier": 25,
      "type": "addition"
    },
    {
      "product": "OC(F)/C=C\\OC(F)(F)F",
      "barrier": 35,
      "type": "addition"
    },
    {
      "product": "O=CCC(F)OC(F)(F)F",
      "barrier": 46,
      "type": "addition"
    },
    {
      "product": "O=CC(F)COC(F)(F)F",
      "barrier": 59,
      "type": "addition"
    },
    {
      "product": "C=COC(F)(F)F.O=CF",
      "barrier": 59
    }
  ]
}